Computed reactions, easiest found (electronic energies, gas phase; relative to separate molecules; products in contact; from a machine-learned potential)

O=C1[SiH2]C1F.OCC1(Br)C=C1

| product | reaction energy (kcal/mol) | barrier (kcal/mol) |
|---|---|---|
| O=C(CF)[SiH2]OCC1(Br)C=C1 | -77.7 ± 0.8 | 1.8 ± 0.8 |

OC(=[OH+])Cc1ccc(F)cc1

| product | reaction energy (kcal/mol) | barrier (kcal/mol) |
|---|---|---|
| O.[O+]#CCc1ccc(F)cc1 | +16.5 ± 0.8 | 52.4 ± 0.8 |
| O/C([OH2+])=C\c1ccc(F)cc1 | +45.2 ± 0.8 | 79.9 ± 0.8 |

CS(=O)(=O)CC(O)=[OH+]

| product | reaction energy (kcal/mol) | barrier (kcal/mol) |
|---|---|---|
| CS(=O)(=[OH+])CC(=O)O | -0.9 ± 0.6 | 0.7 ± 0.6 |
| CS(=O)(=O)CC#[O+].O | +25.3 ± 0.6 | 61.5 ± 0.6 |
| C=S(=O)(O)CC(O)=[OH+] | +40.4 ± 0.6 | 65.8 ± 0.6 |

Cc1ccc(CC(O)=[OH+])cc1

| product | reaction energy (kcal/mol) | barrier (kcal/mol) |
|---|---|---|
| Cc1ccc(CC#[O+])cc1.O | +16.7 ± 0.4 | 52.3 ± 0.4 |

CC(=O)CCC(O)=[OH+]

| product | reaction energy (kcal/mol) | barrier (kcal/mol) |
|---|---|---|
| CC(=O)CCC#[O+].O | +10.9 ± 0.3 | 50.9 ± 0.3 |

OC(=[OH+])CCl

| product | reaction energy (kcal/mol) | barrier (kcal/mol) |
|---|---|---|
| O=C([OH2+])CCl | +22.6 ± 0.3 | 53.8 ± 0.3 |
| Cl.OC1=[O+]C1 | +51.0 ± 0.4 | 62.3 ± 0.4 |
| OCC(=[OH+])Cl | +18.1 ± 0.4 | 72.5 ± 0.4 |
| O/C([OH2+])=C\Cl | +44.2 ± 0.3 | 85.0 ± 0.4 |
| CCl.[O+]#CO | +43.4 ± 0.5 | 85.6 ± 0.3 |

OCCC(O)=[OH+]

| product | reaction energy (kcal/mol) | barrier (kcal/mol) |
|---|---|---|
| O=C(O)CC[OH2+] | +14.6 ± 0.2 | 48.1 ± 0.2 |
| O.[O+]#CCCO | +27.0 ± 0.2 | 66.2 ± 0.2 |
| CC[OH+]C(=O)O | +24.4 ± 0.2 | 79.2 ± 0.2 |

CC(C)CC(O)=[OH+]

| product | reaction energy (kcal/mol) | barrier (kcal/mol) |
|---|---|---|
| CC(C)CC#[O+].O | +11.0 ± 0.3 | 50.3 ± 0.3 |
| C=CC.CC(O)=[OH+] | +13.4 ± 0.3 | 54.9 ± 0.3 |